Lowest calculated barriers found (electronic energies, gas phase; relative to separate molecules; from a machine-learned potential, ±4 kJ/mol)

**C=C/C=C\OC.COCCC#N**
* CO/C=C\C(C)N=C=CCOC, ΔE = 40 kJ/mol   Ea = 196 kJ/mol

---

**C=C/C=C/OC.N#CCC(F)(F)F**
* COC1C=CCN=C1CC(F)(F)F, ΔE = -87 kJ/mol   Ea = 155 kJ/mol
* C=CC(COC)N=C=CC(F)(F)F, ΔE = 48 kJ/mol   Ea = 221 kJ/mol
* C=CC(C=O)/C(CC(F)(F)F)=N\C, ΔE = -57 kJ/mol   Ea = 329 kJ/mol

---

**C=C/C=C\OC.N#CCc1ccc(C#N)cc1**
* COC1C=CCC(Cc2ccc(C#N)cc2)=N1, ΔE = -106 kJ/mol   Ea = 115 kJ/mol

---

**C=C/C=C/OC.COCC#N**
* COCC1=NC(OC)C=CC1, ΔE = -99 kJ/mol   Ea = 100 kJ/mol
* COCC1=NCC=CC1OC, ΔE = -78 kJ/mol   Ea = 127 kJ/mol
* COC=C=NC(C)/C=C/OC, ΔE = 42 kJ/mol   Ea = 174 kJ/mol